Easiest reactions found, calculated (gas phase, no zero-point energy; products apart; closed-shell steps only; machine-learned potential)

C/C=C(\C)C(C=N)CC
→ C=C1[C@H](C)[C@H](N)[C@@H]1CC: ΔE 8.9 ± 0.6 kcal/mol; barrier 50.4 ± 0.6 kcal/mol
→ C=C.CC/C(C)=C/C=N: ΔE 23.1 ± 0.6 kcal/mol; barrier 57.1 ± 0.6 kcal/mol  (loss of ethylene)
→ C/C=C(C)/C=C\N.C=C: ΔE 26.0 ± 0.6 kcal/mol; barrier 57.3 ± 0.6 kcal/mol  (loss of ethylene)
→ C/C=C(C)/C(=C/N)CC: ΔE -1.8 ± 0.6 kcal/mol; barrier 70.3 ± 0.6 kcal/mol  ([1,3] hydrogen shift)
→ CC/C(C)=C(/C=N)CC: ΔE -2.4 ± 0.6 kcal/mol; barrier 80.7 ± 0.7 kcal/mol  ([1,3] hydrogen shift)
→ CC[C@H]1C=N[C@@H](C)[C@@H]1C: ΔE -16.0 ± 0.6 kcal/mol; barrier 86.2 ± 0.6 kcal/mol
→ C#N.C/C=C(\C)CCC: ΔE 9.2 ± 0.6 kcal/mol; barrier 97.1 ± 0.7 kcal/mol  (loss of hydrogen cyanide)

CC(S)C#CCO
→ CC1S/C1=C/CO: ΔE -11.4 ± 0.5 kcal/mol; barrier 61.8 ± 0.5 kcal/mol
→ CC=C=C=CO.S: ΔE 21.8 ± 0.5 kcal/mol; barrier 66.2 ± 0.5 kcal/mol  (loss of hydrogen sulfide)
→ C=C=C(O)C(C)S: ΔE -5.1 ± 0.5 kcal/mol; barrier 67.3 ± 0.5 kcal/mol  ([1,3] shift of a group)
→ C#CC(C)S.C=O: ΔE 20.1 ± 0.5 kcal/mol; barrier 85.5 ± 0.5 kcal/mol  (loss of formaldehyde)

O=C1CC=CC(O)O1
→ O=C/C=C\CC(=O)O: ΔE 1.1 ± 0.3 kcal/mol; barrier 36.9 ± 0.3 kcal/mol
→ O.O=c1cccco1: ΔE 4.6 ± 0.3 kcal/mol; barrier 54.0 ± 0.3 kcal/mol  (loss of water)
→ O=CC/C=C\C(=O)O: ΔE 0.9 ± 0.3 kcal/mol; barrier 63.0 ± 0.3 kcal/mol
→ OC1=CC=CC(O)O1: ΔE 11.8 ± 0.3 kcal/mol; barrier 67.1 ± 0.3 kcal/mol  ([1,3] hydrogen shift)
→ O=C1CC[C@H]2O[C@H]2O1: ΔE 11.5 ± 0.3 kcal/mol; barrier 72.9 ± 0.3 kcal/mol
→ C=CCC(=O)OC=O: ΔE 5.7 ± 0.3 kcal/mol; barrier 82.8 ± 0.3 kcal/mol

CCN1CCN(O)OC1Br
→ CCN(CCN=O)C(O)Br: ΔE -10.8 ± 0.7 kcal/mol; barrier 44.3 ± 0.8 kcal/mol
→ CCN1CC=NOC1Br.O: ΔE -21.8 ± 0.7 kcal/mol; barrier 72.9 ± 0.7 kcal/mol  (loss of water)
→ CCN(CC)C(Br)ON=O: ΔE -3.9 ± 0.8 kcal/mol; barrier 111.8 ± 0.7 kcal/mol

C[C@H](F)O[C@@](C)(F)S
→ CC(=S)OC(C)F.F: ΔE 9.2 ± 0.6 kcal/mol; barrier 38.3 ± 0.6 kcal/mol  (loss of hydrogen fluoride)
→ CC(F)=S.CC(O)F: ΔE 11.9 ± 0.6 kcal/mol; barrier 42.3 ± 0.6 kcal/mol
→ C=C(S)OC(C)F.F: ΔE 18.5 ± 0.6 kcal/mol; barrier 50.3 ± 0.6 kcal/mol  (loss of hydrogen fluoride)
→ C=C(F)OC(C)F.S: ΔE 23.5 ± 0.6 kcal/mol; barrier 59.9 ± 0.6 kcal/mol  (loss of hydrogen sulfide)
→ C=CF.CC(O)(F)S: ΔE 23.3 ± 0.6 kcal/mol; barrier 73.0 ± 0.6 kcal/mol
→ C[C@H](F)O[C@@H](F)CS: ΔE -1.1 ± 0.6 kcal/mol; barrier 95.0 ± 0.6 kcal/mol

CN(C/C=C/N)[SiH](C)N
→ C=CCN.C=N[SiH](C)N: ΔE 24.4 ± 0.6 kcal/mol; barrier 61.1 ± 0.7 kcal/mol
→ CN1CC[C@H](N)N[Si@@H]1C: ΔE -9.5 ± 0.6 kcal/mol; barrier 62.1 ± 0.7 kcal/mol
→ CN1CC[C@H](N)N[Si@H]1C: ΔE -8.6 ± 0.6 kcal/mol; barrier 64.7 ± 0.7 kcal/mol
→ CN1C[C@H](CN)N[Si@H]1C: ΔE -3.3 ± 0.6 kcal/mol; barrier 78.5 ± 0.6 kcal/mol